[1,3] hydrogen shift: 10 computed examples (gas phase, no zero-point energy; closed-shell steps only; ±3 kJ/mol)

(barrier, reaction energy; kJ/mol)
CNC(=O)C(N)Br | CN/C(O)=C(\N)Br | 281 | 104
CS(=O)C(N)C(=O)NCC(N)=O | C[S+](O)/C(N)=C(/[O-])NCC(N)=O | 196 | 103
CNC(=O)C(N)OC | C/N=C(/O)C(N)OC | 234 | 72
CNC(=O)C(N)C#N | CN/C(O)=C(\N)C#N | 245 | 53
CNC(=O)C(N)S(C)=O | [CH2-][S+](O)C(N)C(=O)NC | 219 | 126
C#CCNC(=O)CN | C#CC/N=C(/O)CN | 221 | 71
CC/C(=N/C(S)S)C(C)Br | C/C=C(\NC(S)S)C(C)Br | 292 | 7
C#CCCNC(=O)C(N)Cl | C#CCCN/C(O)=C(/N)Cl | 294 | 94
C=CC(N)C(=O)NCC(=O)O | C=CC(N)/C(O)=N\CC(=O)O | 229 | 82
CC(=N)OC1CC1 | C=C(N)OC1CC1 | 294 | 46